Reactions found by calculation (gas phase, electronic energies; reactants and products apart; ±0.02 eV)

CO[C:1](OC)=[O:2].N#[CH:3] → CO[C:1](OC)([OH:2])[C:3]#N (addition): broken C3-H4; formed C1-C3, O2-H4; activation energy 2.03 eV; reaction energy 0.44 eV

COC(=O)O[CH3:1].[CH:2]#[N:3] → COC(=O)O[CH2:1][CH:2]=[NH:3] (addition): broken C1-H4; formed C1-C2, H4-N3; activation energy 3.39 eV; reaction energy -0.36 eV

COC(=[O:1])[O:2][CH3:3].N#[CH:4] → COC([OH:1])=[O:2].N#[C:4][CH3:3] (exchange): broken O2-C3, C4-H5; formed O1-H5, C3-C4; activation energy 3.62 eV; reaction energy -0.81 eV